Calculated start, saddle point and product (electronic energies, gas phase; ±3 kJ/mol)

CC/C(C)=C(\C#CN)NC → CNC(=C=CN)C1(C)CC1

24
reactant, positions in Å
C -1.010 2.434 1.221
C 0.042 1.919 0.238
C -0.457 0.759 -0.570
C -1.498 1.042 -1.617
C -0.060 -0.513 -0.333
C 0.885 -0.837 0.692
C 1.677 -1.160 1.547
N 2.544 -1.583 2.502
N -0.625 -1.610 -1.012
C 0.222 -2.764 -1.267
H -1.927 2.716 0.701
H -0.651 3.311 1.761
H -1.262 1.660 1.945
H 0.322 2.728 -0.442
H 0.940 1.630 0.782
H -2.444 0.539 -1.399
H -1.700 2.109 -1.682
H -1.175 0.711 -2.609
H 3.511 -1.508 2.234
H 2.386 -1.167 3.406
H -1.110 -1.313 -1.845
H 1.113 -2.528 -1.856
H 0.544 -3.195 -0.322
H -0.363 -3.510 -1.800

24
transition state, 254 kJ/mol above the reactant
C -0.324 1.971 1.267
C 0.322 1.866 -0.076
C -0.353 0.697 -0.754
C -1.516 1.062 -1.623
C -0.014 -0.621 -0.538
C 0.865 -0.966 0.512
C 0.981 -0.362 1.667
N 1.959 -0.345 2.637
N -0.648 -1.638 -1.264
C -0.188 -2.997 -1.057
H -1.401 2.072 1.306
H 0.229 2.359 2.110
H 0.088 0.355 1.869
H 0.194 2.769 -0.682
H 1.391 1.692 0.035
H -2.205 0.232 -1.763
H -2.064 1.897 -1.181
H -1.173 1.404 -2.605
H 2.904 -0.470 2.315
H 1.863 0.375 3.331
H -0.762 -1.410 -2.238
H 0.887 -3.113 -1.222
H -0.401 -3.307 -0.037
H -0.729 -3.651 -1.736

24
product, 17 kJ/mol relative to the reactant
C -0.206 2.171 0.265
C 0.428 1.962 -1.087
C -0.626 1.008 -0.574
C -1.994 1.053 -1.213
C -0.149 -0.353 -0.175
C 0.165 -0.667 1.068
C 0.392 -1.000 2.316
N 1.643 -0.953 2.964
N -0.103 -1.268 -1.234
C 0.540 -2.540 -0.980
H -0.912 2.982 0.367
H 0.393 1.966 1.139
H -0.399 -1.419 2.930
H 0.151 2.632 -1.888
H 1.450 1.615 -1.104
H -2.751 0.704 -0.511
H -2.240 2.074 -1.504
H -2.040 0.421 -2.098
H 2.307 -0.365 2.483
H 1.574 -0.691 3.935
H 0.197 -0.828 -2.091
H 1.564 -2.430 -0.607
H -0.027 -3.085 -0.228
H 0.549 -3.122 -1.898

Bond lengths, start to saddle to product (Å; atoms in order): C1-H13 1.09, 1.77, 4.47; C1-C3 2.51, 2.39, 1.49; C7-H13 4.09, 1.16, 1.08


S=C1CCC(Cl)O1 → O=CCCC(=S)Cl

12
reactant, positions in Å
S -1.696 -2.489 -0.342
C -0.862 -1.119 -0.192
C 0.616 -0.931 0.043
C 0.700 0.509 0.536
C -0.490 1.131 -0.171
Cl -0.051 1.672 -1.820
O -1.456 0.101 -0.257
H 0.991 -1.673 0.740
H 1.133 -1.059 -0.908
H 1.629 1.016 0.303
H 0.522 0.556 1.611
H -0.949 1.980 0.318

12
transition state, 210 kJ/mol above the reactant
S -1.591 -2.202 -1.183
C -0.672 -1.119 -0.569
C 0.630 -0.895 0.114
C 0.710 0.564 0.557
C -0.672 1.093 0.313
Cl -0.262 0.785 -2.100
O -1.601 0.271 0.348
H 0.659 -1.587 0.956
H 1.418 -1.153 -0.588
H 1.457 1.136 0.022
H 0.898 0.642 1.632
H -0.888 2.159 0.358

12
product, 56 kJ/mol relative to the reactant
S -1.280 -2.369 -1.418
C -0.322 -1.103 -1.204
C 0.522 -0.836 0.015
C 0.588 0.613 0.474
C -0.750 1.189 0.842
Cl -0.089 0.085 -2.470
O -1.781 0.564 0.814
H 0.141 -1.474 0.808
H 1.533 -1.171 -0.229
H 1.037 1.261 -0.280
H 1.230 0.689 1.356
H -0.741 2.247 1.155

Bond lengths, start to saddle to product (Å; atoms in order): C2-O7 1.36, 1.91, 3.00; C5-Cl6 1.79, 2.47, 3.55; C2-Cl6 3.33, 2.48, 1.75


CC/C(O)=N/C(C)=N/N → CCC(=O)/N=C(/C)NN ([1,5] hydrogen shift)

20
reactant, positions in Å
C -1.400 -1.388 2.591
C -1.919 -1.004 1.207
C -0.957 -0.111 0.494
O -0.878 1.106 1.022
N -0.283 -0.551 -0.514
C 0.637 0.266 -1.169
C 1.323 -0.351 -2.347
N 0.873 1.475 -0.782
N 1.774 2.223 -1.542
H -1.237 -0.502 3.200
H -2.116 -2.029 3.101
H -0.457 -1.927 2.509
H -2.867 -0.473 1.303
H -2.073 -1.887 0.591
H -0.195 1.596 0.490
H 1.248 0.308 -3.213
H 0.868 -1.310 -2.568
H 2.385 -0.509 -2.145
H 2.580 1.677 -1.821
H 2.083 2.995 -0.971

20
transition state, 20 kJ/mol above the reactant
C -1.294 -1.413 2.588
C -1.894 -0.998 1.246
C -0.952 -0.108 0.495
O -0.768 1.072 0.968
N -0.351 -0.604 -0.579
C 0.544 0.201 -1.220
C 1.258 -0.355 -2.405
N 0.779 1.409 -0.786
N 1.710 2.218 -1.473
H -1.062 -0.536 3.188
H -1.991 -2.037 3.143
H -0.375 -1.980 2.438
H -2.818 -0.445 1.412
H -2.109 -1.869 0.631
H 0.067 1.543 0.205
H 1.292 0.384 -3.203
H 0.754 -1.258 -2.729
H 2.287 -0.605 -2.143
H 2.643 1.855 -1.306
H 1.668 3.129 -1.037

20
product, -8 kJ/mol relative to the reactant
C -1.372 -1.570 2.581
C -1.893 -1.034 1.250
C -0.896 -0.083 0.634
O -0.630 0.972 1.221
N -0.355 -0.517 -0.555
C 0.544 0.222 -1.170
C 1.108 -0.292 -2.455
N 0.983 1.398 -0.716
N 1.937 2.137 -1.432
H -1.151 -0.749 3.259
H -2.110 -2.221 3.048
H -0.460 -2.148 2.433
H -2.815 -0.477 1.418
H -2.094 -1.844 0.554
H 0.567 1.715 0.160
H 0.968 0.434 -3.253
H 0.604 -1.220 -2.695
H 2.179 -0.459 -2.361
H 2.736 2.298 -0.831
H 1.539 3.040 -1.658

Bond lengths, start to saddle to product (Å; atoms in order): O4-H15 0.99, 1.23, 1.76; N8-H15 1.67, 1.23, 1.02